Calculated reactions (gas phase, electronic energies; relative to separate molecules; closed-shell steps only; from a machine-learned potential, ±0.7 kcal/mol)

C[C@@H]1[C@H](Br)[CH:3]=[CH:2]1.FC(F)(Cl)[SH:1]>>C[C@@H]1[C@H](Br)[C@@H:3]([S:1]C(F)(F)Cl)[CH2:2]1
broken S1–H4; formed S1–C3, H4–C2
barrier 41.8 kcal/mol

CC1=[CH:1]CCO[C:2]1(C)[O:3][NH2:4]>>CC1=[C:2](C)OCC[CH2:1]1.[O:3]=[NH:4]
broken C2–O3, N4–H5; formed C1–H5
barrier 49.7 kcal/mol

CC1=C[CH2:1][CH2:2][O:3][C:4]1(C)ON>>C/C(C=[CH2:1])=[C:4](/C)ON.[CH2:2]=[O:3]
broken C1–C2, O3–C4
barrier 58.9 kcal/mol

CC1=C[CH2:1]CO[C:2]1(C)[O:3]N>>CC1=[C:2](C)OC[CH:1]=C1.N[OH:3]
broken C1–H4, C2–O3; formed O3–H4
barrier 60.9 kcal/mol

CC1=CCC[O:1][C:2]1(ON)[CH3:3]>>C/C(=C/CC[OH:1])[C:2](ON)=[CH2:3]
broken O1–C2, C3–H4; formed O1–H4
barrier 69.5 kcal/mol

CC1=C[CH2:1][CH2:2][O:3]C1(C)ON>>C/C(=C/[CH:1]=[CH2:2])C(C)(ON)[OH:3]
broken C1–H4, C2–O3; formed O3–H4
barrier 77.6 kcal/mol

C=NN=[C:3]=C[NH2:4].CC(ON)[C:1]#[N:2]>>C=N/N=[C:3](/C=[NH:4])[C:1](C(C)ON)=[NH:2]
broken N4–H5; formed C1–C3, N2–H5
barrier 32.8 kcal/mol